Loss of formaldehyde, calculated (electronic energies, gas phase; products apart; closed-shell steps only; from a machine-learned potential, ±0.6 kcal/mol)

(barrier, reaction energy; kcal/mol)
CS/C(=C\[SiH3])OCO | C=O.CSC(=O)C[SiH3] | 28 | -4
CN(CO)CC(C)(C=S)PF | C=O.CNCC(C)(C=S)PF | 42 | 20
C=CC(CO)/C(Cl)=N/C#N | C/C=C\C(Cl)=N\C#N.C=O | 47 | 17
CCC1=C(F)C(CO)NC1=O | C=O.CCC1C(=O)NC=C1F | 53 | 29
COC(C)(/C=N/N)C(C)=O | C/C(O)=C(C)/C=N/N.C=O | 55 | 11
COCC#CC(=S)OC | C=O.COCC=C=C=S | 61 | 23
C/C=C/C(=C=C=S)OC | C=O.CCC=C=C=C=S | 71 | 31
COC1(C)OCCO1 | C=O.CC1OCCO1 | 72 | 23
CO/C=C(/CN)CO | C=O.CO/C=C\CN | 75 | 23
CC(=C=C(F)N=O)CO | C=O.CC=C=C(F)N=O | 91 | 23
C=CC(CO)/C(Cl)=N/C#N | C=CC/C(Cl)=N/C#N.C=O | 92 | 20
OCC/C=C(/O)CO | C/C=C(/O)CO.C=O | 93 | 20
CC1(CCO)OCCO1 | C=O.CC1(C)OCCO1 | 94 | 20
CC(CO)C(C)(C)C=O | C=O.CCC(C)(C)C=O | 95 | 17